Computed reactions and barriers (gas phase, electronic energies; reactants and products apart; closed-shell steps only; machine-learned potential)

reactant: FC(N=[S:3])=[CH2:2].FCC1C[CH2:1]O1
product: FC[C@H]1C[C@@H:1]([CH2:2]/C(F)=N\[SH:3])O1
bonds: broken C1–H4; formed C1–C2, H4–S3
barrier: 117 ± 9 kJ/mol
reaction energy: -197 ± 9 kJ/mol

reactant: FC(N=[S:3])=[CH2:2].FC[CH:1]1CCO1
product: FC[C:1]1([CH2:2]/C(F)=N\[SH:3])CCO1
bonds: broken C1–H4; formed C1–C2, H4–S3
barrier: 118 ± 9 kJ/mol
reaction energy: -192 ± 9 kJ/mol

reactant: FC(N=[S:3])=[CH2:2].FCC1OC[CH2:1]1
product: FC[C@H]1OC[C@H:1]1[CH2:2]/C(F)=N\[SH:3]
bonds: broken C1–H4; formed C1–C2, H4–S3
barrier: 147 ± 9 kJ/mol
reaction energy: -178 ± 9 kJ/mol

reactant: FC(N=[S:3])=[CH2:2].F[CH2:1]C1CCO1
product: F/C(=N/[SH:3])[CH2:2][C@H:1](F)[C@@H]1CCO1
bonds: broken C1–H4; formed C1–C2, H4–S3
barrier: 153 ± 9 kJ/mol
reaction energy: -190 ± 9 kJ/mol


reactant: CC1=C[O:1][CH2:2][NH:3][P:4]1C
product: C/C(C=[O:1])=[P:4]\C.[CH2:2]=[NH:3]
bonds: broken O1–C2, N3–P4
barrier: 165 ± 2 kJ/mol
reaction energy: +156 ± 2 kJ/mol

reactant: CP1[C:1](C)=C[O:2][CH2:3][NH:4]1
product: CP([CH:1](C)C=[O:2])[N:4]=[CH2:3]
bonds: broken O2–C3, N4–H5; formed C1–H5
barrier: 224 ± 2 kJ/mol
reaction energy: +45 ± 2 kJ/mol


reactant: C=C[C:1](CC(C)C)([CH3:2])[SH:3]
product: C=C[CH:1](CC(C)C)[CH2:2][SH:3]
bonds: broken C1–S3, C2–H4; formed C1–H4, C2–S3
barrier: 346 ± 3 kJ/mol
reaction energy: -2 ± 3 kJ/mol

reactant: CC(CC(C)(S)[CH:2]=[CH2:1])[CH3:3]
product: C[C@H]1C[C@@](C)(S)[CH2:2][CH2:1][CH2:3]1
bonds: broken C3–H4; formed C1–C3, C2–H4
barrier: 423 ± 3 kJ/mol
reaction energy: -102 ± 3 kJ/mol


reactant: F/[C:1](S)=[C:2](/S)Br.F[C:4]1=C([OH:3])SN1Cl
product: F[C@H:1](S)[C@:2](S)(Br)[C@@:4]1(F)C(=[O:3])SN1Cl
bonds: broken O3–H5; formed C1–H5, C2–C4
barrier: 90 ± 4 kJ/mol
reaction energy: -190 ± 4 kJ/mol

reactant: F/[C:1](S)=C(\Br)[SH:2].O[C:3]1=[C:4](F)N(Cl)S1
product: O[C@H:3]1SN(Cl)[C@:4]1(F)[C@@:1](F)(S)C(Br)=[S:2]
bonds: broken S2–H5; formed C1–C4, H5–C3
barrier: 101 ± 4 kJ/mol
reaction energy: -145 ± 4 kJ/mol


reactant: C[NH:1][CH:2](C)[S:3][OH:4]
product: C/[N:1]=[C:2](\C)[SH:3].[OH2:4]
bonds: broken N1–H5, C2–H6, S3–O4; formed S3–H6, O4–H5
barrier: 204 ± 2 kJ/mol
reaction energy: -21 ± 2 kJ/mol

reactant: CN[CH:1](C)[S:2][OH:3]
product: CN[C:1](C)=[S:2].[OH2:3]
bonds: broken C1–H4, S2–O3; formed O3–H4
barrier: 254 ± 2 kJ/mol
reaction energy: -77 ± 2 kJ/mol

reactant: C[NH:1][CH:2](SO)[CH3:3]
product: C[NH2:1].OS[CH:2]=[CH2:3]
bonds: broken N1–C2, C3–H4; formed N1–H4
barrier: 277 ± 2 kJ/mol
reaction energy: +90 ± 2 kJ/mol

reactant: C[NH:1][CH:2](SO)[CH3:3]
product: C/[N:1]=[CH:2]/SO.[CH4:3]
bonds: broken N1–H4, C2–C3; formed C3–H4
barrier: 429 ± 2 kJ/mol
reaction energy: +47 ± 2 kJ/mol


reactant: Cc1[cH:3]nc[nH:4]1.SCC[N:2]=[S:1]
product: CC1=[N:4]C=N[CH:3]1[S:1][NH:2]CCS
bonds: broken N4–H5; formed S1–C3, N2–H5
barrier: 60 ± 3 kJ/mol
reaction energy: -90 ± 3 kJ/mol

reactant: SCC[N:2]=[S:1].c1n[cH:4]c([CH3:3])[nH]1
product: SCC[NH:2][S:1][CH:4]1N=CNC1=[CH2:3]
bonds: broken C3–H5; formed S1–C4, N2–H5
barrier: 64 ± 3 kJ/mol
reaction energy: -71 ± 3 kJ/mol


reactant: C/C(C1(F)CO1)=[N:1]\[OH:2]
product: C/C(C1(F)CO1)=[NH+:1]\[O-:2]
bonds: broken O2–H3; formed N1–H3
barrier: 242 ± 2 kJ/mol
reaction energy: +40 ± 2 kJ/mol

reactant: C/C(=N\O)[C:1]1([F:2])[CH2:3][O:4]1
product: C/C(=N\O)[C:1]([CH2:3][F:2])=[O:4]
bonds: broken C1–F2, C3–O4; formed F2–C3
barrier: 248 ± 2 kJ/mol
reaction energy: -83 ± 2 kJ/mol

reactant: C/C(=[N:1]\O)[C:2]1(F)[CH2:3][O:4]1
product: C/C([NH:1]O)=[C:2](\F)[CH:3]=[O:4]
bonds: broken C2–O4, C3–H5; formed N1–H5
barrier: 281 ± 9 kJ/mol
reaction energy: -34 ± 2 kJ/mol

reactant: C/C(=N\[OH:1])[C:2]1([F:3])CO1
product: C/C(N=[O:1])=[C:2]1/CO1.[FH:3]
bonds: broken O1–H4, C2–F3; formed F3–H4
barrier: 332 ± 2 kJ/mol
reaction energy: +145 ± 2 kJ/mol

reactant: C/C(=N\[OH:1])[C:2]1(F)C[O:3]1
product: C/C(N=[O:1])=[C:2](\F)C[OH:3]
bonds: broken O1–H4, C2–O3; formed O3–H4
barrier: 333 ± 9 kJ/mol
reaction energy: +23 ± 2 kJ/mol


reactant: CC[CH2:4][C:3]#[C:2][BH2:1]
product: CC/[CH:4]=[CH:3]\[CH:2]=[BH:1]
bonds: broken B1–H5, C4–H6; formed C2–H5, C3–H6
barrier: 259 ± 2 kJ/mol
reaction energy: +50 ± 2 kJ/mol

reactant: B[C:1]#C[CH2:2][CH2:3][CH3:4]
product: B[CH:1]=C=[CH2:2].[CH2:3]=[CH2:4]
bonds: broken C2–C3, C4–H5; formed C1–H5
barrier: 263 ± 2 kJ/mol
reaction energy: +132 ± 2 kJ/mol

reactant: CCC[C:3]#[C:2][BH2:1]
product: CCC[C:3]1=[CH:2][BH:1]1
bonds: broken B1–H4; formed B1–C3, C2–H4
barrier: 315 ± 9 kJ/mol
reaction energy: -31 ± 2 kJ/mol

reactant: B[C:1]#C[CH2:2][CH2:3]C
product: B[C:1](=C=[CH2:2])[CH2:3]C
bonds: broken C2–C3; formed C1–C3
barrier: 324 ± 2 kJ/mol
reaction energy: +21 ± 2 kJ/mol

reactant: C(CC[CH3:3])#[C:2][BH2:1]
product: C(CC[CH2:3][BH2:1])#[CH:2]
bonds: broken B1–C2, C3–H4; formed B1–C3, C2–H4
barrier: 331 ± 2 kJ/mol
reaction energy: +46 ± 2 kJ/mol

reactant: C(C[CH3:4])[C:3]#[C:2][BH2:1]
product: C1C[CH2:4][CH:2]=[C:3]1[BH2:1]
bonds: broken B1–C2, C4–H5; formed B1–C3, C2–C4, C2–H5
barrier: 340 ± 2 kJ/mol
reaction energy: -87 ± 2 kJ/mol